Calculated reactions, lowest barriers found (gas phase, no zero-point energy; reactants and products apart; closed-shell steps only)

C=C(CO)NC.CC1=C[C@@H]2N[C@H]12
1. CN/C(=C\O)C[C@@H]1[C@@H](C)[C@H]2N[C@@H]12; barrier 26.4 ± 0.8 kcal/mol, ΔE = -35.8 ± 0.8 kcal/mol  (addition)
2. C/N=C(/CO)C[C@@H]1[C@@H](C)[C@H]2N[C@@H]12; barrier 29.2 ± 0.9 kcal/mol, ΔE = -39.8 ± 0.8 kcal/mol  (addition)
3. C=C1[C@H]2N[C@H]2[C@@H]1[C@](C)(CO)NC; barrier 36.2 ± 1.0 kcal/mol, ΔE = -33.0 ± 0.8 kcal/mol  (addition)
4. C=CNC.C=O.CC1=C[C@@H]2N[C@H]12; barrier 65.7 ± 0.8 kcal/mol, ΔE = 21.4 ± 0.8 kcal/mol  (loss of formaldehyde)
COC([SiH3])OCCBr
1. CO[SiH2]COCCBr; barrier 45.1 ± 0.6 kcal/mol, ΔE = -34.6 ± 0.6 kcal/mol
2. COC=[SiH2].OCCBr; barrier 69.1 ± 0.6 kcal/mol, ΔE = 33.2 ± 0.6 kcal/mol
3. CCOC(OC)[SiH2]Br; barrier 72.9 ± 0.6 kcal/mol, ΔE = -35.9 ± 0.6 kcal/mol
O=C1CC(CO)C(=O)O1
1. O=C1CC(C(=O)O)CO1; barrier 44.4 ± 0.4 kcal/mol, ΔE = -6.1 ± 0.4 kcal/mol
2. C=O.O=C1CC=C(O)O1; barrier 47.6 ± 0.4 kcal/mol, ΔE = 42.3 ± 0.4 kcal/mol  (loss of formaldehyde)
3. O=C(O)CC1COC1=O; barrier 53.7 ± 0.4 kcal/mol, ΔE = 7.6 ± 0.4 kcal/mol
4. C=C1CC(=O)OC1=O.O; barrier 59.9 ± 0.4 kcal/mol, ΔE = 12.4 ± 0.4 kcal/mol  (loss of water)
5. O=C1O[C@@]2(O)C[C@@H]1CO2; barrier 61.8 ± 0.4 kcal/mol, ΔE = 10.4 ± 0.4 kcal/mol
6. O=C=CC(CO)C(=O)O; barrier 66.1 ± 0.4 kcal/mol, ΔE = 26.7 ± 0.4 kcal/mol
7. O=C=C(CO)CC(=O)O; barrier 68.9 ± 0.4 kcal/mol, ΔE = 25.7 ± 0.4 kcal/mol
8. O=C1CC(CO)=C(O)O1; barrier 81.5 ± 0.4 kcal/mol, ΔE = 20.4 ± 0.4 kcal/mol  ([1,3] hydrogen shift)
9. C=O.O=C1CCC(=O)O1; barrier 96.4 ± 0.4 kcal/mol, ΔE = 20.9 ± 0.4 kcal/mol  (loss of formaldehyde)
CC(=[NH2+])C1=C(C)N(C)C[BH2-]1
1. C/C(N)=C1\BCN(C)C1C; barrier 43.0 ± 0.7 kcal/mol, ΔE = -5.5 ± 0.7 kcal/mol  (hydrogen shift)
2. CC1=C(C(C)N)[BH2-]C=[N+]1C; barrier 81.6 ± 0.7 kcal/mol, ΔE = 5.6 ± 0.7 kcal/mol  ([1,4] hydrogen shift)
3. C/C(N)=C1\[BH2-]C=[N+](C)C1C; barrier 83.8 ± 0.7 kcal/mol, ΔE = 5.4 ± 0.7 kcal/mol  (hydrogen shift)
N[C@@H]1CC[C@](P)(S)C1=O
1. NC1CCC(SP)=C1O; barrier 52.2 ± 2.1 kcal/mol, ΔE = -3.5 ± 0.6 kcal/mol
2. N[C@@H]1CC[C@@]2(S)P[C@@]12O; barrier 52.2 ± 2.1 kcal/mol, ΔE = 18.0 ± 0.6 kcal/mol
3. NC1CCC(=P)C1=O.S; barrier 59.6 ± 0.6 kcal/mol, ΔE = 18.6 ± 0.6 kcal/mol  (loss of hydrogen sulfide)
4. N.O=C1C=CCC1(P)S; barrier 71.9 ± 0.6 kcal/mol, ΔE = 10.0 ± 0.6 kcal/mol  (loss of ammonia)
5. NC1=C(O)C(P)(S)CC1; barrier 83.4 ± 0.7 kcal/mol, ΔE = 5.1 ± 0.6 kcal/mol  ([1,3] hydrogen shift)
N[C@@H]1CC[C@@](O)(F)C1
1. F.NC1CCC(=O)C1; barrier 39.4 ± 0.6 kcal/mol, ΔE = 6.5 ± 0.6 kcal/mol  (loss of hydrogen fluoride)
2. F.NC1CC=C(O)C1; barrier 52.3 ± 0.6 kcal/mol, ΔE = 19.2 ± 0.6 kcal/mol  (loss of hydrogen fluoride)
3. N.OC1(F)CC=CC1; barrier 73.2 ± 0.6 kcal/mol, ΔE = 16.5 ± 0.6 kcal/mol  (loss of ammonia)
4. NC1CC=C(F)C1.O; barrier 75.0 ± 0.6 kcal/mol, ΔE = 22.6 ± 0.6 kcal/mol  (loss of water)
5. NC1C=C(F)CC1.O; barrier 78.1 ± 0.6 kcal/mol, ΔE = 22.3 ± 0.6 kcal/mol  (loss of water)
6. CCC(N)CC(=O)F; barrier 79.8 ± 0.6 kcal/mol, ΔE = -4.6 ± 0.6 kcal/mol
COCCNN
1. C.C=NN.C=O; barrier 92.3 ± 0.5 kcal/mol, ΔE = 19.8 ± 0.4 kcal/mol
C=N/C=C1/SCN1O
1. C=N/C=C(/[S-])[N+](=C)O; barrier 27.0 ± 0.6 kcal/mol, ΔE = 4.2 ± 0.6 kcal/mol  (ring opening)
2. OC/N=C\C1=NCS1; barrier 39.2 ± 0.6 kcal/mol, ΔE = -37.6 ± 0.6 kcal/mol  ([1,5] shift of a group)
3. ON1CSC12C=NC2; barrier 45.8 ± 0.6 kcal/mol, ΔE = 8.1 ± 0.6 kcal/mol  (ring closure (ring of 4))
4. C=N/C=C1/SN1CO; barrier 53.3 ± 0.6 kcal/mol, ΔE = -12.5 ± 0.6 kcal/mol
N[C@@]1(O)O[C@@H](C(Br)Br)/C1=C/[SiH3]
1. NC(=O)/C(=C\[SiH3])C(O)C(Br)Br; barrier 22.5 ± 0.8 kcal/mol, ΔE = -26.2 ± 0.8 kcal/mol
2. N.O=C1OC(C(Br)Br)/C1=C/[SiH3]; barrier 38.2 ± 0.8 kcal/mol, ΔE = -0.5 ± 0.8 kcal/mol  (loss of ammonia)
3. N=C(O)/C(=C\[SiH3])C(O)C(Br)Br; barrier 46.3 ± 0.8 kcal/mol, ΔE = -11.2 ± 0.8 kcal/mol
4. NC(=O)OC(/C=C/[SiH3])C(Br)Br; barrier 52.2 ± 0.8 kcal/mol, ΔE = -29.9 ± 0.8 kcal/mol
5. N=C1OC(C(Br)Br)/C1=C/[SiH3].O; barrier 54.0 ± 0.8 kcal/mol, ΔE = 11.6 ± 0.8 kcal/mol  (loss of water)
CC#C/C=C1/CCN1
1. CC=C=CC1=NCC1; barrier 41.9 ± 0.6 kcal/mol, ΔE = -0.7 ± 0.6 kcal/mol  ([1,5] hydrogen shift)
C=C1CNNS1.NCC#C[SiH3]
1. NC=C=C([SiH3])CC1CNNS1; barrier 33.7 ± 0.8 kcal/mol, ΔE = -20.2 ± 0.8 kcal/mol  (addition)
2. NC/C=C(\[SiH3])CC1=CNNS1; barrier 34.0 ± 0.8 kcal/mol, ΔE = -26.8 ± 0.8 kcal/mol  (addition)
3. CC1(C([SiH3])=C=CN)CNNS1; barrier 38.9 ± 0.8 kcal/mol, ΔE = -22.2 ± 0.8 kcal/mol  (addition)
4. C=C1CNN(/C(=C/[SiH3])CN)S1; barrier 42.9 ± 0.8 kcal/mol, ΔE = -28.3 ± 0.8 kcal/mol  (addition)
5. CC1(C(=C=[SiH2])CN)CNNS1; barrier 55.8 ± 2.1 kcal/mol, ΔE = -2.9 ± 0.8 kcal/mol  (addition)
CC(C)OC(=O)CNCO
1. C=O.CC(C)OC(=O)CN; barrier 42.9 ± 0.7 kcal/mol, ΔE = 15.9 ± 0.7 kcal/mol  (loss of formaldehyde)
2. C=CC.O=C(O)CNCO; barrier 52.6 ± 0.7 kcal/mol, ΔE = 17.6 ± 0.7 kcal/mol  (loss of propene)
3. C=NCC(=O)OC(C)C.O; barrier 57.2 ± 0.7 kcal/mol, ΔE = 13.1 ± 0.7 kcal/mol  (loss of water)
4. CC(C)O/C(O)=C\NCO; barrier 74.5 ± 0.7 kcal/mol, ΔE = 25.2 ± 0.7 kcal/mol  ([1,3] hydrogen shift)
5. CC(C)O.O=C=CNCO; barrier 79.7 ± 0.7 kcal/mol, ΔE = 44.4 ± 0.7 kcal/mol